Calculated reactions (electronic energies, gas phase; relative to separate molecules; machine-learned potential)

C[N+](=[CH2:3])[O-:4].Fc1ccc(C[C:1]#[N:2])cc1 → CN1[CH2:3][N:2]=[C:1](Cc2ccc(F)cc2)[O:4]1 ([3+2] cycloaddition): formed C1-O4, N2-C3; barrier 12.9 ± 1.0 kcal/mol, ΔE = -24.7 ± 1.0 kcal/mol

* * *

SC[C:1]#[N:2].[PH3:3] → SC[C:1](=[NH:2])[PH2:3] (addition): broken P3-H4; formed C1-P3, N2-H4; barrier 52.4 ± 0.3 kcal/mol, ΔE = -8.4 ± 0.4 kcal/mol

SCC#[N:1].[PH3:2] → SC[C][NH:1][PH2:2] (addition): broken P2-H3; formed N1-P2, N1-H3; barrier 66.9 ± 0.4 kcal/mol, ΔE = 25.2 ± 0.4 kcal/mol

* * *

C(=[CH2:3])[OH:4].COC[C:1]#[N:2] → COC[C:1](=[NH:2])[CH2:3]C=[O:4] (addition): broken O4-H5; formed C1-C3, N2-H5; barrier 21.7 ± 0.6 kcal/mol, ΔE = -18.0 ± 0.6 kcal/mol

CO[CH2:1]C#[N:2].O[CH:4]=[CH2:3] → CO[CH:1]=C=[N:2][CH:4](O)[CH3:3] (addition): broken C1-H5; formed N2-C4, H5-C3; barrier 40.2 ± 0.6 kcal/mol, ΔE = 5.9 ± 0.6 kcal/mol

C(=[CH2:3])[OH:4].COC[C:1]#[N:2] → COC/[CH:1]=[N:2]/[CH2:3]C=[O:4] (addition): broken O4-H5; formed C1-H5, N2-C3; barrier 43.6 ± 0.6 kcal/mol, ΔE = -7.7 ± 0.6 kcal/mol

CO[CH2:1]C#[N:2].O[CH:4]=[CH2:3] → CO[CH:1]=C=[N:2][CH2:3][CH2:4]O (addition): broken C1-H5; formed N2-C3, H5-C4; barrier 50.7 ± 0.6 kcal/mol, ΔE = 11.3 ± 0.6 kcal/mol

C=C[OH:3].COC[C:1]#[N:2] → C=C[O:3][C:1](COC)=[NH:2] (addition): broken O3-H4; formed C1-O3, N2-H4; barrier 52.4 ± 0.6 kcal/mol, ΔE = -11.0 ± 0.6 kcal/mol